Computed reactions, easiest found (gas phase, no zero-point energy; products apart)

Start: C=CC1=C(S)CSC1
* C/C=C1/CSCC1=S, Ea = 106 ± 2 kJ/mol; ΔE = 3 ± 2 kJ/mol  ([1,5] hydrogen shift)
* C/C=C1\CSCC1=S, Ea = 206 ± 2 kJ/mol; ΔE = -8 ± 2 kJ/mol  ([1,5] hydrogen shift)
* SC12CC=C1CSC2, Ea = 215 ± 2 kJ/mol; ΔE = 79 ± 2 kJ/mol  (ring closure (ring of 4))
* S=C1CSCC12CC2, Ea = 218 ± 9 kJ/mol; ΔE = 23 ± 2 kJ/mol
* C/C=C1/CSC=C1S, Ea = 316 ± 2 kJ/mol; ΔE = 8 ± 2 kJ/mol  ([1,5] hydrogen shift)

Start: C=C=C1OC(N)C1(C)C
* C=CC(=O)C(C)(C)C=N, Ea = 136 ± 3 kJ/mol; ΔE = -124 ± 3 kJ/mol
* C=C=C([O-])C(C)(C)C=[NH2+], Ea = 137 ± 3 kJ/mol; ΔE = 78 ± 3 kJ/mol  (ring opening)
* C=C=C(O)C(C)(C)C=N, Ea = 151 ± 3 kJ/mol; ΔE = -25 ± 3 kJ/mol
* C=C=C=C(C)C.NC=O, Ea = 255 ± 3 kJ/mol; ΔE = 6 ± 3 kJ/mol  (retro-[2+2] cycloaddition)
* C=C=C(OC=N)C(C)C, Ea = 390 ± 3 kJ/mol; ΔE = -14 ± 3 kJ/mol